Calculated reactions and barriers (gas phase, no zero-point energy; products apart; closed-shell steps only; ±0.6 kcal/mol)

O=C(O)[CH:2]([NH:1]C1CC1)[NH2:3] → C1CC1[NH2:1].O=C(O)[CH:2]=[NH:3] (fragmentation): broken N1-C2, N3-H4; formed N1-H4; reaction energy 17.0 kcal/mol; activation energy 54.5 kcal/mol

O=C(O)[CH:2]([NH:1]C1CC1)[NH2:3] → O=C(O)/[CH:2]=[N:1]\C1CC1.[NH3:3] (loss of ammonia): broken N1-H4, C2-N3; formed N3-H4; reaction energy 12.7 kcal/mol; activation energy 59.3 kcal/mol

NC([NH:1]C1CC1)[C:2](O)=[O:3] → NC1[N:1](C2CC2)[C:2]1(O)[OH:3] (rearrangement): broken N1-H4; formed N1-C2, O3-H4; reaction energy 32.6 kcal/mol; activation energy 70.9 kcal/mol

---

O=[C:2]([CH:1](C#[N:4])NCF)[OH:3] → FCN[CH:1]=C=[NH:4].O=[C:2]=[O:3] (loss of carbon dioxide): broken C1-C2, O3-H5; formed N4-H5; reaction energy 18.3 kcal/mol; activation energy 47.6 kcal/mol

N#CC(C(=O)O)[NH:1][CH2:2][F:3] → N#CC(C(=O)O)[N:1]=[CH2:2].[FH:3] (loss of hydrogen fluoride): broken N1-H4, C2-F3; formed F3-H4; reaction energy 16.2 kcal/mol; activation energy 52.5 kcal/mol

N#C[CH:1](NCF)C(O)=[O:2] → N#C[C:1](NCF)=C(O)[OH:2] ([1,3] hydrogen shift): broken C1-H3; formed O2-H3; reaction energy 14.0 kcal/mol; activation energy 66.6 kcal/mol

O=C(O)[CH:2](C#[N:4])[NH:1][CH2:3]F → F[CH:3]=[NH:1].O=C(O)[CH:2]=C=[NH:4] (fragmentation): broken N1-C2, C3-H5; formed N4-H5; reaction energy 27.1 kcal/mol; activation energy 69.6 kcal/mol

N#C[CH:2](C(O)=[O:3])[NH:1][CH2:4]F → F[CH:4]=[NH:1].N#C[CH:2]=C(O)[OH:3] (fragmentation): broken N1-C2, C4-H5; formed O3-H5; reaction energy 23.1 kcal/mol; activation energy 70.2 kcal/mol

N#C[CH:2]([NH:1]CF)[C:3](=O)[OH:4] → N#C/[CH:2]=[N:1]/CF.[O+]#[C-:3].[OH2:4] (fragmentation): broken N1-H5, C2-C3, C3-O4; formed O4-H5; reaction energy 32.5 kcal/mol; activation energy 73.1 kcal/mol

---

CC(=O)CN[CH:1](c1ccccc1)[C:2](=O)[OH:3] → CC(=O)CN[CH2:1]c1ccccc1.O=[C:2]=[O:3] (loss of carbon dioxide): broken C1-C2, O3-H4; formed C1-H4; reaction energy -4.0 kcal/mol; activation energy 77.3 kcal/mol